Loss of methylamine, calculated barrier (gas phase, no zero-point energy; closed-shell steps only; ±0.6 kcal/mol)

(barrier; kcal/mol)
CNC(O)(O)/C=N/O → CN.O=C(O)/C=N/O: 37.0
CN[C@](C)(O)[C@@H](F)Br → CC(=O)C(F)Br.CN: 37.4
CN[C@H](CN)[C@@H](C)S → CC(S)/C=C\N.CN: 68.3
CN[C@H]1[C@H](C)C[C@H]1Br → CC1=CC(Br)C1.CN: 70.8
CN[C@H](CN)[C@@H](C)S → CC(S)/C=C/N.CN: 71.1
C=C(CO)OC(C)(F)NC → C=C(F)OC(=C)CO.CN: 73.7